[4+2] cycloaddition, calculated barrier (electronic energies, gas phase; relative to separate molecules; ±4 kJ/mol)

barrier in kJ/mol
C=CC(=C)C.CP(C)c1ccco1 | C=C(C)[C@H]1C[C@H]2C=C[C@]1(P(C)C)O2 | 97
Brc1ccco1.C=CN(C)C | CN(C)[C@H]1C[C@H]2C=C[C@]1(Br)O2 | 115
C=C/C=C/OC.Sc1ccco1 | C=C[C@H]1[C@H](OC)[C@H]2C=C[C@]1(S)O2 | 122
Brc1ccco1.C#N | Br[C@]12C=C[C@H](C=N1)O2 | 137
Clc1ccco1.c1ccncc1 | Cl[C@]12C=C[C@H](O1)[C@H]1C=CC=N[C@H]12 | 157
Clc1ccco1.c1ccncc1 | ClC1=C[C@H]2[C@@H](O1)C1C=CN2C=C1 | 189